Calculated reactions, lowest barriers found (gas phase, no zero-point energy; products apart; closed-shell steps only; from a machine-learned potential, ±0.6 kcal/mol)

From C[C@]1(Br)OC[C@@](C)(O)O1
- CC(=O)OCC(C)(O)Br: activation energy 49.6 kcal/mol   energy change -7.8 kcal/mol
- CC(=O)COC(C)(O)Br: activation energy 49.9 kcal/mol   energy change +8.6 kcal/mol
- C[C@@]1(O)CO[C@H](CBr)O1: activation energy 68.5 kcal/mol   energy change +9.0 kcal/mol
- CC1=COC(C)(Br)O1.O: activation energy 74.8 kcal/mol   energy change +21.4 kcal/mol
- C=C1COC(C)(Br)O1.O: activation energy 75.5 kcal/mol   energy change +23.1 kcal/mol
- C=C(Br)OCC(C)(O)O: activation energy 75.6 kcal/mol   energy change +25.3 kcal/mol


From CC(=O)C(C)(N)NN
- CC(=O)C(C)([NH3+])[N-]N: activation energy 51.5 kcal/mol   energy change +47.0 kcal/mol
- C[C@]1(N)NN[C@]1(C)O: activation energy 55.8 kcal/mol   energy change +11.7 kcal/mol
- CC(=O)/C(C)=N\N.N: activation energy 64.0 kcal/mol   energy change +5.4 kcal/mol
- C=C(O)C(C)(N)NN: activation energy 74.6 kcal/mol   energy change +11.6 kcal/mol
- C=C(NN)C(C)=O.N: activation energy 75.8 kcal/mol   energy change +14.0 kcal/mol


From C=C(CC)/C(S)=C(/C)F
- CCC1=C(S)C(C)(F)C1: activation energy 44.1 kcal/mol   energy change +0.2 kcal/mol
- C=C.C=C=C(S)C(C)F: activation energy 68.9 kcal/mol   energy change +40.6 kcal/mol
- C=C=C(S)C(=C)CC.F: activation energy 74.4 kcal/mol   energy change +26.0 kcal/mol